Loss of hydrogen chloride, calculated barrier and reaction energy (gas phase, electronic energies; products apart; closed-shell steps only; machine-learned potential, ±0.6 kcal/mol)

(barrier, reaction energy; kcal/mol)
- F[B-](F)(F)[NH2+]CCCl → C/C=[NH+]\[B-](F)(F)F.Cl: 74.7, 14.2
- N/C=C\C[SiH2]Cl → C1=CN[SiH2]C1.Cl: 23.5, 21.1
- CCP(C)Cl → C/C=P/C.Cl: 61.6, 39.3
- CC[C@](C)(Cl)[C@@H](Cl)Br → C/C=C(/C)C(Cl)Br.Cl: 64.0, 18.0
- NC[C@]1(F)[C@@H](O)[C@@]1(O)Cl → Cl.NC/C(F)=C(\O)C=O: 33.0, -9.0
- C[C@H]1C[SiH2]O[C@]1(O)Cl → CC1C[SiH2]OC1=O.Cl: 18.8, -0.5
- CCP(C)Cl → C=PCC.Cl: 62.2, 42.5
- CC[C@H](C)O[C@@](C)(N)Cl → CCC(C)OC(C)=N.Cl: 11.9, 5.9
- C/C=C/C(O)(Cl)CC → C/C=C/C(=O)CC.Cl: 27.5, 5.8
- CCC(Cl)(Cl)C(C)=O → C/C=C(/Cl)C(C)=O.Cl: 57.4, 15.7
- C/N=C(\O)OC(O)(Cl)OC → C/N=C(\O)OC(=O)OC.Cl: 30.7, -2.4
- ClC1=NCC(Cl)S1 → Cl.Clc1nccs1: 45.5, 0.7